Easiest reactions found, calculated (gas phase, electronic energies; products apart; ±1.2 kJ/mol)

From O=C(CO)CCO

| product | barrier (kJ/mol) | reaction energy (kJ/mol) |
|---|---|---|
| C=C(O)CO.C=O | 180 | 138 |
| O=CC(O)CCO | 205 | 18 |
| OCC1(O)CCO1 | 234 | 59 |
| C=CC(=O)CO.O | 234 | 56 |
| OCCC1(O)CO1 | 249 | 92 |
| O/C=C(/O)CCO | 297 | 54 |
| OC/C=C(\O)CO | 300 | 51 |
| C=O.CCO.[C-]#[O+] | 316 | 116 |
| CO.O=C1CCO1 | 366 | 74 |
| C=O.CC(=O)CO | 394 | 83 |
| O=CCC(=O)CO.[H][H] | 398 | 118 |
| C=O.O=CCCO | 459 | 110 |